Lowest calculated barriers found (electronic energies, gas phase; products apart; closed-shell steps only; from a machine-learned potential)

reaction, reaction energy, barrier (kcal/mol)
N#COC=C1CC1 -> N#CC1(C=O)CC1 | -40 ± 1 | 53 ± 1
N#COC=C1CC1 -> C#CCCN=C=O | -31 ± 1 | 53 ± 1
N#COC=C1CC1 -> C#N.O=CC1=CC1 | +17 ± 1 | 76 ± 1
N#COC=C1CC1 -> N=C1OC1C1=CC1 | +28 ± 1 | 81 ± 1
CCC1(Cl)NNCO1 -> C/C=C1\NNCO1.Cl | +21 ± 1 | 23 ± 1
CCC1(Cl)NNCO1 -> C[C@H](Cl)[C@H]1NNCO1 | +4 ± 1 | 68 ± 1
CCC1(Cl)NNCO1 -> C/C=C(/Cl)NNCO | +19 ± 1 | 72 ± 1
C=C=C=C(C)[C@H](O)[C@H](C)Cl -> C=CC#CC.CC(Cl)C=O | +9 ± 1 | 42 ± 1
C=C=C=C(C)[C@H](O)[C@H](C)Cl -> C=C=C=C(C)C(O)C=C.Cl | +23 ± 1 | 53 ± 1
C=C=C=C(C)[C@H](O)[C@H](C)Cl -> CC#C[C@@H](C)C(=O)[C@H](C)Cl | -20 ± 1 | 76 ± 1
C=C=C=C(C)[C@H](O)[C@H](C)Cl -> C=C=C=C(C)C=O.CCCl | +13 ± 1 | 92 ± 1
C=C=C(F)OC(O)[SiH3] -> C=CC(=O)F.O=C[SiH3] | -29 ± 1 | 20 ± 1
C=C=C(F)OC(O)[SiH3] -> C=CC(=O)F.OC=[SiH2] | -6 ± 1 | 39 ± 1
C=C=C(F)OC(O)[SiH3] -> CC#CF.O=C(O)[SiH3] | 0 ± 1 | 41 ± 1
C=C=C(F)OC(O)[SiH3] -> C=C=C(O)F.O=C[SiH3] | +14 ± 1 | 47 ± 1
C=C=C(F)OC(O)[SiH3] -> CC1=C(F)OC([SiH3])O1 | -23 ± 1 | 62 ± 1
CC(O)=C=CCN -> CC(=O)/C=C/CN | -26 ± 1 | 44 ± 1
CC(O)=C=CCN -> C#CC(C)O.C=N | +27 ± 1 | 55 ± 1
CC(O)=C=CCN -> CC#CC(O)CN | -1 ± 1 | 64 ± 1
CC(O)=C=CCN -> C=C=C=CCN.O | +24 ± 1 | 82 ± 1
CC(O)=C=CCN -> C#CC(C)=O.CN | +17 ± 1 | 83 ± 1
CC(O)=C=CCN -> C.NCC=C=C=O | +14 ± 1 | 94 ± 1
CO/N=C1/CC=C(C)O1 -> CO/N=C/C=C\C(C)=O | +2 ± 1 | 72 ± 1
C[N+](=C=C([O-])F)C#N -> CN(C#N)C(F)=C=O | -6 ± 1 | 25 ± 1
C[N+](=C=C([O-])F)C#N -> COC(F)=C=NC#N | +11 ± 1 | 58 ± 2
C[N+](=C=C([O-])F)C#N -> N#CN1C/C1=C(\O)F | +6 ± 1 | 67 ± 1
C[N+](=C=C([O-])F)C#N -> N=C1C[N+]1=C=C([O-])F | +30 ± 1 | 110 ± 1
CCOS[C@H]1C[C@@]1(O)CN -> CCOC(O)(CN)CC=S | -22 ± 1 | 51 ± 1
CCOS[C@H]1C[C@@]1(O)CN -> CCOSCCC(=O)CN | -15 ± 1 | 53 ± 1
CCOS[C@H]1C[C@@]1(O)CN -> CCOSC(C)C(=O)CN | -14 ± 1 | 75 ± 1
CCOS[C@H]1C[C@@]1(O)CN -> CCOSC1C=C1CN.O | +42 ± 1 | 84 ± 1
CCOS[C@H]1C[C@@]1(O)CN -> CCOSC1C/C1=C\N.O | +24 ± 1 | 89 ± 1
C=C(CN[SiH3])C(N)(F)CO -> C=C(CN[SiH3])C(=N)CO.F | +14 ± 1 | 32 ± 1
C=C(CN[SiH3])C(N)(F)CO -> C=C(CN[SiH3])/C(N)=C/O.F | +12 ± 1 | 34 ± 1
C=C(CN[SiH3])C(N)(F)CO -> C/C(CN[SiH3])=C(\N)F.C=O | +24 ± 1 | 53 ± 1
C=C(CN[SiH3])C(N)(F)CO -> C/C(CN[SiH3])=C(/N)F.C=O | +22 ± 1 | 55 ± 1
C=C(CN[SiH3])C(N)(F)CO -> C[C@]1([C@](N)(F)CO)CN[SiH2]1 | -8 ± 1 | 56 ± 1
C=C(CN[SiH3])C(N)(F)CO -> N[C@](F)(CO)[C@H]1CN[SiH2]C1 | -24 ± 1 | 64 ± 1
O=C1C=C[C@H]2O[C@@H]12 -> O=C=C/C=C\C=O | -10 ± 1 | 39 ± 2
O=C1C=C[C@H]2O[C@@H]12 -> O=CC1C=CC1=O | -2 ± 1 | 63 ± 1
O=C1C=C[C@H]2O[C@@H]12 -> OC1=C2OC2C=C1 | +54 ± 1 | 81 ± 1
O=C1C=C[C@H]2O[C@@H]12 -> OC1=C=C[C@H]2O[C@@H]12 | +68 ± 1 | 82 ± 1
CC[C@]1(N)CSC[C@@H](C)C1 -> CCC1=CSCC(C)C1.N | +13 ± 1 | 67 ± 1
CC[C@]1(N)CSC[C@@H](C)C1 -> CCC1=CC(C)CSC1.N | +16 ± 1 | 71 ± 1
CC[C@]1(N)CSC[C@@H](C)C1 -> C/C=C(\N)CC(C)CSC | +17 ± 1 | 88 ± 1
CC[C@]1(N)CSC[C@@H](C)C1 -> CCC(=N)CC(C)CSC | +15 ± 1 | 102 ± 1
CC[C@]1(N)CSC[C@@H](C)C1 -> CC.CC1CSCC(=N)C1 | +16 ± 1 | 105 ± 1
C/C=C1\C=NC12CON2 -> CC=C=C/N=C1\CON1 | +4 ± 1 | 37 ± 1